Loss of formaldehyde, calculated (gas phase, electronic energies; relative to the pair in contact; products in contact; closed-shell steps only; ±0.04 eV)

reaction energy in eV
COC(=O)OCc1ccc(C#N)cc1.[Br-] | C=O.N#Cc1ccc(CO[C]O)cc1.[Br-] | 2.35
COC(=O)OCC(=O)O.[Br-] | C=O.O=C(O)CO[C]O.[Br-] | 2.17
COC(=O)OCc1ccc(C)cc1.[Br-] | C=O.Cc1ccc(COC=O)cc1.[Br-] | 0.71
COC(=O)OCOC(F)(F)F.[Cl-] | C=O.COC(=O)[O-].FC(F)(F)Cl | 1.56
COC(=O)OC[Si](C)(C)C.[N-]=[N+]=[N-] | C=O.C[Si](C)(C)CO[C]O.[N-]=[N+]=[N-] | 2.00
COC(=O)OCO.[Cl-] | C=O.COC(=O)O.[Cl-] | 0.28